[1,3] hydrogen shift, calculated (gas phase, no zero-point energy; closed-shell steps only; machine-learned potential, ±0.5 kcal/mol)

reaction energy in kcal/mol
CC(N)=C=C(O)ON → C/C(N)=C\C(=O)ON: -47.3
CC(=S)C1=CN1 → C=C(S)C1=CN1: 4.3
C=C(N)C=S → CC(=N)C=S: 1.6
CC1=C=C(C)NCSC1 → C=C1[C-]=C(C)CSC[NH2+]1: 48.4